Calculated reaction energies (gas phase, electronic energies; reactants and products apart; from a machine-learned potential, ±0.6 kcal/mol)

reactant: C/[CH:1]=C/[C:2](C)(N)[CH2:3]N=[NH:4]
product: C[CH:1](/C=[C:2](/C)N)[NH:4]N=[CH2:3]
bonds: broken C2–C3; formed C1–N4
reaction energy: -5.4 kcal/mol

reactant: C/[CH:1]=C/[C:2](C)(N)[CH2:3]N=[NH:4]
product: C[CH:1](/C=[C:2](\C)N)[NH:4]N=[CH2:3]
bonds: broken C2–C3; formed C1–N4
reaction energy: -2.0 kcal/mol

reactant: C/C=C/[C:1](C)([NH2:2])[CH2:3]N=[NH:4]
product: C/C=C/[C:1](C)=[NH:2].N(=[CH2:3])[NH2:4]
bonds: broken C1–C3, N2–H5; formed N4–H5
reaction energy: 11.6 kcal/mol


reactant: COC1([SH:3])NO1.O=[C:1]=[C:2]=CN1NO1
product: COC1([S:3][C:1](=O)/[CH:2]=C\N2NO2)NO1
bonds: broken S3–H4; formed C1–S3, C2–H4
reaction energy: -42.7 kcal/mol